Calculated reaction energies (gas phase, electronic energies; closed-shell steps only; ±0.03 eV)

Start: C/C(=C(\F)C#N)C(C)C
- C[C@H]1C(C)(C)[C@]1(F)C#N: ΔE = 0.38 eV
- C[C@H]1C[C@@](F)(C#N)[C@H]1C: ΔE = 0.15 eV
- CC1=C(F)[C]NC1(C)C: ΔE = 1.21 eV
- C[C@H]1C[C@]1(C)C(F)=C=N: ΔE = 1.71 eV
- C[C@H]1C[C@@]1(C)C(F)=C=N: ΔE = 1.66 eV
- CC1=C(F)[C]NCC1C: ΔE = 1.37 eV
- C=C(C(F)=C=N)C(C)C: ΔE = 1.37 eV  ([1,5] hydrogen shift)